Isomers by computed energy, kcal/mol (gas phase, no zero-point energy; best shapes found)

CCC1(OC)CNCO1  0.0
CCC(/C=N/CO)OC  14.1 ± 0.6
CC/C(=C\NCO)OC  14.1 ± 0.6

---

N=C1CCC(Cl)(Cl)C(=N)N1  0.0
N=C1CCC(Cl)(Cl)C(N)=N1  0.3 ± 0.7
N#CCCC(Cl)(Cl)C(=N)N  7.5 ± 0.7
CCC(Cl)(Cl)/C(N)=N\C#N  12.3 ± 0.7
N=C=NC(=N)CCC(Cl)Cl  21.8 ± 0.7
N[C@@H]1N=C2N[C@@H]2CC1(Cl)Cl  62.5 ± 0.7

---

C=C(/C=C(/C)CC)OC  0.0
C=C(/C=C(\C)CC)OC  0.4 ± 0.4
CCC1(C)C=C(OC)C1  6.8 ± 0.4

---

C=N[C@@]1(C)C[C@@H](O)[C@@H](C)[C@H]1C  0.0
C=N[C@@](C)(CC=O)[C@H](C)CC  6.3 ± 0.8
CCC(C)C(C)(C)/N=C\C=O  10.5 ± 0.8

---

C=CC(C=C)=CCOC  0.0
C=CC1=C(C)C1COC  22.4 ± 0.4
C/C=C1C(C)=C/1COC  28.0 ± 0.4
COCC/C=C1C=C\1C  30.9 ± 0.4
COC[C@@H]1C2=CC[C@]21C  68.7 ± 0.4

---

CC[C@@]1(C)C[C@@H](C)[C@@H]1N  0.0
C/C=C/C(C)(CC)CN  0.9 ± 0.6
CC[C@@H]1CC[C@@]1(C)CN  3.8 ± 0.6

---

C/C(Cl)=C(/C=O)C(F)=S  0.0
CC1=C(C=O)C(F)(Cl)S1  3.5 ± 0.6
CC1(Cl)SC(F)=C1C=O  4.2 ± 0.6
CC1(Cl)OC=C1C(F)=S  13.7 ± 0.6

---

NOC(=O)C1=CCC=CN1  0.0
NOC(=O)C1=NC[C@@H]2C[C@H]12  15.2 ± 0.7
NO[C@@]1(O)C2=NC=CC[C@@H]21  63.4 ± 0.7

---

CC(=[NH2+])C(C)C  0.0
CCCC(C)=[NH2+]  1.4 ± 0.4
C=C([NH3+])C(C)C  19.1 ± 0.4
C[C@@H]1C[C@]1(C)[NH3+]  21.9 ± 0.4

---

CC1=C(C)SC(C=O)O1  0.0
C=C1O[C@H](S)[C@@H](O)C1=C  11.4 ± 0.6
C=C1O[C@@H]2S[C@@]1(C)[C@@H]2O  12.1 ± 0.6
C[C@]1([C@H](O)C=S)CC1=O  31.7 ± 0.7
CC1=C2CS[C@@H](O2)[C@H]1O  39.4 ± 0.6